[1,3] shift of a group, calculated barrier and reaction energy (gas phase, no zero-point energy; closed-shell steps only)

(barrier, reaction energy; eV)
N=C(ON=S)C1(Cl)CC1 | O=C(NN=S)C1(Cl)CC1 | 0.68 ± 0.03 | -1.37 ± 0.09
C=C(C=O)C1(C=O)CC1=S | O=CC1=C(C=O)CC(=S)C1 | 1.13 ± 0.03 | -1.52 ± 0.03
C=C1OC1[SiH3] | O=C1CC1[SiH3] | 1.19 ± 0.09 | -0.60 ± 0.02
CC1OC(=S)CS1 | C=C1OC(C)SS1 | 2.74 ± 0.09 | 0.37 ± 0.02
CC(=O)NCPF | CC(=N)OCPF | 3.00 ± 0.02 | 0.79 ± 0.02
CPS(C)(=O)=O | COS(C)(=O)=P | 3.56 ± 0.02 | 1.67 ± 0.02